Calculated reaction energies (gas phase, no zero-point energy; relative to separate molecules; products apart, ions in contact)

# C[SiH2]Cl.c1ccncc1

| product | reaction energy (kcal/mol) | kind |
|---|---|---|
| C[SiH](Cl)N1C=CC=CC1 | -14.0 ± 0.6 | addition |
| C[Si@@H](Cl)[C@@H]1C=CCN=C1 | -0.8 ± 0.6 | addition |
| C[Si@@H](Cl)[C@H]1C=CCC=N1 | 0.1 ± 0.7 | addition |
| C[Si@@H](Cl)[C@@H]1C=CCC=N1 | 0.1 ± 0.7 | addition |
| C[SiH](Cl)N1C=CCC=C1 | -16.4 ± 0.7 | addition |
| C[SiH](Cl)C1C=CNC=C1 | -2.4 ± 0.6 | addition |
| Cl[SiH2]CC1C=CCN=C1 | 13.8 ± 0.6 | addition |

---

# C=CC(=C)OC.CN(C)[SiH2]Cl

| product | reaction energy (kcal/mol) | kind |
|---|---|---|
| C/C=C(\C[SiH](Cl)N(C)C)OC | -31.1 ± 0.8 | addition |
| C=C(OC)[C@@H](C)[Si@@H](Cl)N(C)C | -30.9 ± 0.8 | addition |
| CO/C(C)=C\C[SiH](Cl)N(C)C | -30.7 ± 0.8 | addition |
| CO[C@@H]1C[C@H]1C[Si@@H](Cl)N(C)C | -18.1 ± 0.8 |  |

---

# NO.[SiH3]Cl

| product | reaction energy (kcal/mol) | kind |
|---|---|---|
| Cl.ON[SiH3] | 15.1 ± 0.3 |  |
| Cl.NO[SiH3] | 2.7 ± 0.3 |  |
| ON[SiH2]Cl.[H][H] | -5.7 ± 0.3 |  |

---

# CNC.CS[SiH2]Cl

| product | reaction energy (kcal/mol) | kind |
|---|---|---|
| CS[SiH](Cl)N(C)C.[H][H] | -12.3 ± 0.5 |  |
| C=S.C[NH+](C)[SiH3].[Cl-] | 46.3 ± 0.5 | loss of chloride |
| C.CN[SiH](Cl)SC | -35.7 ± 0.5 |  |